Addition: 10 computed examples (electronic energies, gas phase; relative to separate molecules; closed-shell steps only; machine-learned potential)

barrier, reaction energy in kJ/mol
- ClC1C=COC1.N#CC(=O)CP → N#C/C(=C/P)O[C@H]1C[C@H](Cl)CO1: 140 ± 4, -44 ± 4
- C=C=C1COS1.F[C@]1(Cl)C[C@@H]1S → F[C@]1(Cl)C[C@@H]1SC/C=C1\COS1: 110 ± 9, -156 ± 4
- C=C=NC1C=C1.OCOC=S → C=C=N[C@H]1C[C@H]1OCOC=S: 240 ± 3, -128 ± 3
- N=C([SiH3])CO.N=CC(O)=S → N=CC(=S)OC(N)([SiH3])CO: 16 ± 3, -50 ± 3
- C/C=C\F.NC1=CSCO1 → C[C@H](CF)[C@H]1SCOC1=N: 134 ± 3, -142 ± 3
- C/N=C1/CC1Br.C1=CCSC=C1 → C/N=C1/[C@H]([C@@H]2C=CCCS2)[C@H]1Br: 218 ± 9, -85 ± 4
- N#CC1CN=N1.Nc1noc(=O)o1 → N=C(Nc1noc(=O)o1)C1CN=N1: 246 ± 4, -53 ± 4
- C=C(O)C1C=C1.CC1NOC1=N → CC1=C(NC(C)(O)C2C=C2)ON1: 174 ± 4, -25 ± 4
- C1=NOCC1.CC1=C(Cl)C1S → CC1=C(Cl)[C@H]1S[C@@H]1CCON1: 157 ± 3, -46 ± 3
- CNBr.N=C(N)C=O → CN(Br)C(O)C(=N)N: 101 ± 2, -68 ± 2